Computed reactions, easiest found (gas phase, electronic energies; products apart; closed-shell steps only)

# CO[C@@H]1O[C@]2(S)OC[C@H]12

| product | barrier (kcal/mol) | reaction energy (kcal/mol) |
|---|---|---|
| CO/C=C\COC(=O)S | 33 ± 1 | -32 ± 1 |
| CO[C@@H]1OC(=S)[C@@H]1CO | 34 ± 1 | -21 ± 1 |
| CO[C@H](O)[C@H]1COC1=S | 34 ± 1 | -23 ± 1 |
| COC=O.SC1=CCO1 | 41 ± 1 | 3 ± 1 |
| COC1CCOC(=S)O1 | 60 ± 1 | -33 ± 1 |

# CC[C@@]12CC[C@]1(C)CN(C)C2

| product | barrier (kcal/mol) | reaction energy (kcal/mol) |
|---|---|---|
| CCC1=CCC(C)CN(C)C1 | 81 ± 2 | 0 ± 1 |

# CB(C=N)C(C)C1(C)NCN1

| product | barrier (kcal/mol) | reaction energy (kcal/mol) |
|---|---|---|
| CB(C=N)/C(C)=C(/C)NCN | 52 ± 1 | -15 ± 1 |
| C=N.CB(C=N)C(C)C(C)=N | 53 ± 1 | 5 ± 1 |

# CC(=S)C1(C)C=NC=C1C

| product | barrier (kcal/mol) | reaction energy (kcal/mol) |
|---|---|---|
| CC(=S)C1N=CC(C)=C1C | 24 ± 1 | -5 ± 1 |
| CC(=S)C1=C(C)C=NC1C | 40 ± 1 | -7 ± 1 |
| CC(=S)C1=CN=CC1(C)C | 43 ± 1 | -5 ± 1 |
| C=C=S.Cc1c[nH]cc1C | 55 ± 1 | 13 ± 1 |
| C[C@@]12C=NC[C@]1(C)C(=S)C2 | 59 ± 2 | 4 ± 1 |
| C=C([S-])[C@@]1(C)C=[N+]=C[C@@H]1C | 60 ± 2 | 42 ± 2 |
| C=C1C=N[C@@H]2S[C@@H](C)[C@]12C | 63 ± 1 | 0 ± 1 |